Partners for ClC/C=C/C1CCC1: lowest calculated barriers found (electronic energies, gas phase; relative to separate molecules; closed-shell steps only; ±3 kJ/mol)

| partner | products | barrier (kJ/mol) | reaction energy (kJ/mol) |
|---|---|---|---|
| methylborane | CBC(CCCl)C1CCC1 | -21 | -131 |
| vinyl alcohol | O=CCC(CCCl)C1CCC1 | 110 | -133 |
| furan | Cl/C=C\[C@H](C1CCC1)[C@H]1CC=CO1 | 169 | -35 |
| methanethiol | CSC(CCl)CC1CCC1 | 200 | -90 |
| ethanol | CCOC(CCCl)C1CCC1 | 210 | -77 |
| hydroxylamine | ONC(CCCl)C1CCC1 | 215 | -87 |